Calculated reactions and barriers (gas phase, no zero-point energy; products apart; from a machine-learned potential)

CC(O)C(O)=[C:2]=C(N)N=[CH2:1] → CC(O)/C(O)=[C:2]1/C(N)=N[CH2:1]1 (ring closure (ring of 4)): formed C1–C2; Ea = 1.09 ± 0.03 eV, ΔE = -0.83 ± 0.03 eV

C=NC(=C=C(C(C)O)[OH:2])[NH2:1] → C=NC(=C=C(C(C)O)[O-:2])[NH3+:1] ([1,5] hydrogen shift): broken O2–H3; formed N1–H3; Ea = 1.40 ± 0.03 eV, ΔE = 1.02 ± 0.03 eV

C=NC(N)=[C:1]=C(C(C)O)[OH:2] → C=N/C(N)=[CH:1]\C(C(C)O)=[O:2] ([1,3] hydrogen shift): broken O2–H3; formed C1–H3; Ea = 1.53 ± 0.03 eV, ΔE = -1.36 ± 0.03 eV

CC(O)[C:4](O)=C=[C:3](N)[N:2]=[CH2:1] → C[C@@H](O)[C@@H:4](O)C#[C:3]N.[CH:1]#[N:2] (loss of hydrogen cyanide): broken C1–H5, N2–C3; formed C4–H5; Ea = 2.06 ± 0.03 eV, ΔE = 0.51 ± 0.03 eV

CC(O)C(=[C:3]=C(N)[N:2]=[CH2:1])[OH:4] → CC(O)C([C:3]1=C(N)[N:2]1[CH3:1])=[O:4] (rearrangement): broken O4–H5; formed C1–H5, N2–C3; Ea = 2.12 ± 0.03 eV, ΔE = 0.88 ± 0.03 eV

CC[C@H:1]1[O:2][CH:3]=C=C(Cl)[C@:4]1(O)S → CC[CH:1]=[O:2].O/[C:4](S)=C(\Cl)C#[CH:3] (retro-[4+2] cycloaddition): broken C1–C4, O2–C3; Ea = 1.72 ± 0.03 eV, ΔE = -0.09 ± 0.03 eV

CC[C@H]1OC=C=C(Cl)[C@:1]1([OH:2])[SH:3] → CCC1OC=C=C(Cl)[C:1]1=[S:3].[OH2:2] (loss of water): broken C1–O2, S3–H4; formed O2–H4; Ea = 1.87 ± 0.03 eV, ΔE = 0.55 ± 0.03 eV

CC[C@H:1]1[O:2]C=C=[C:3](Cl)[C@:4]1(O)S → CC/[CH:1]=[C:4](\O)S.Cl[C:3]#CC=[O:2] (retro-[4+2] cycloaddition): broken C1–O2, C3–C4; Ea = 1.96 ± 0.03 eV, ΔE = 0.48 ± 0.03 eV

CC[C@H]1OC=C=C(Cl)[C@:1]1([OH:2])[SH:3] → CCC1OC=C=C(Cl)[C:1]1=[O:2].[SH2:3] (loss of hydrogen sulfide): broken C1–S3, O2–H4; formed S3–H4; Ea = 2.20 ± 0.09 eV, ΔE = 0.49 ± 0.03 eV

C[Si:3](C)(C)[CH2:2][BH:1]B(O)O → C[Si:3](C)(C)[B:1](B(O)O)[CH3:2] (rearrangement): broken B1–H4, C2–Si3; formed B1–Si3, C2–H4; Ea = 1.85 ± 0.03 eV, ΔE = 0.47 ± 0.03 eV

C[Si](C)(C)C[BH:1]B(O)[OH:2] → C[Si](C)(C)C[B:1]1B(O)[O:2]1.[H:3][H:4] (loss of hydrogen): broken B1–H3, O2–H4; formed B1–O2, H3–H4; Ea = 2.37 ± 0.03 eV, ΔE = 0.70 ± 0.03 eV